Loss of ethylene, calculated reaction energy and barrier (gas phase, no zero-point energy; products apart; closed-shell steps only)

reaction energy, barrier in kcal/mol
CCNC=C=C=C=O → C=C.N=CC=C=C=O: 10.6 ± 0.6, 57.0 ± 0.6
CCSCCNC → C=C.CNCCS: 24.1 ± 0.5, 77.2 ± 0.5
CCOC(S)N(C)C → C=C.CN(C)C(O)S: 17.9 ± 0.6, 72.3 ± 0.6
C=CC(C)(O)C1(C)CC1 → C=C.CC(=O)C1(C)CC1: 9.0 ± 0.4, 82.7 ± 0.4
C=CC(CC)/N=C/S → C=C.C=C/C=N/CS: 27.2 ± 0.6, 58.5 ± 0.6
CC[C@@H]1C=N[C@H](Cl)C1 → C=C.ClC1CC=CN1: 29.0 ± 0.6, 67.2 ± 0.6
C=C1OCS[C@@H](Br)[C@]1(F)CC → C=C.CC1=C(F)C(Br)SCO1: 24.9 ± 0.8, 59.1 ± 0.8
CCOP(C)C(C)=O → C=C.CC(=O)P(C)O: 14.3 ± 0.6, 64.1 ± 0.6
CCN(C=O)C(C)=O → C=C.CC(=O)/N=C\O: 33.4 ± 0.6, 79.3 ± 0.6
BC1C(=C)/C1=C\OCC → B[C@@H]1C(=C)[C@H]1C=O.C=C: 2.6 ± 0.6, 50.3 ± 0.6